Lowest calculated barriers found (electronic energies, gas phase; reactants and products apart; closed-shell steps only; from a machine-learned potential)

C/[O+]=C(/C=C/CN)OC(C)=O
→ C=C1O/C(=[O+]\C)C(CCN)O1: energy change 18.1 ± 0.8 kcal/mol   barrier 73.8 ± 0.8 kcal/mol

BrC1CC=CCO1
→ Br.C1=CCOC=C1: energy change 18.8 ± 0.5 kcal/mol   barrier 35.2 ± 0.5 kcal/mol  (loss of hydrogen bromide)
→ C=CC=C.O=CBr: energy change 22.9 ± 0.5 kcal/mol   barrier 48.9 ± 0.5 kcal/mol  (retro-[4+2] cycloaddition)
→ OC/C=C\C=C/Br: energy change 14.9 ± 0.5 kcal/mol   barrier 78.6 ± 0.5 kcal/mol
→ BrCC1C=CCO1: energy change 4.5 ± 0.5 kcal/mol   barrier 103.3 ± 0.5 kcal/mol

CN[C@H](CN)[C@H](S)CN
→ CN[C@H](CN)[C@@H](N)CS: energy change 0.8 ± 0.6 kcal/mol   barrier 68.3 ± 0.6 kcal/mol
→ CN/C(=C/CN)CN.S: energy change 15.1 ± 0.6 kcal/mol   barrier 70.2 ± 0.6 kcal/mol  (loss of hydrogen sulfide)
→ CNCCN.NCC=S: energy change 24.7 ± 0.6 kcal/mol   barrier 77.7 ± 0.6 kcal/mol
→ CN.CNC(C=S)CN: energy change 24.6 ± 0.6 kcal/mol   barrier 79.6 ± 0.7 kcal/mol  (loss of methylamine)
→ C/N=C/CN.NC[CH-][SH2+]: energy change 79.8 ± 0.6 kcal/mol   barrier 82.1 ± 0.6 kcal/mol
→ CN[C@H](N)C[C@H](S)CN: energy change -1.1 ± 0.6 kcal/mol   barrier 104.0 ± 0.6 kcal/mol
→ C=N.CNC(CN)CS: energy change 22.8 ± 0.6 kcal/mol   barrier 112.7 ± 0.7 kcal/mol

COC(C)C1(O)CCCC1
→ COC(C)C1=CCCC1.O: energy change 13.1 ± 0.4 kcal/mol   barrier 68.2 ± 0.4 kcal/mol  (loss of water)
→ COC(C)=C1CCCC1.O: energy change 14.1 ± 0.4 kcal/mol   barrier 72.3 ± 0.4 kcal/mol  (loss of water)
→ C=CC1(O)CCCC1.CO: energy change 20.4 ± 0.4 kcal/mol   barrier 74.2 ± 0.4 kcal/mol  (loss of methanol)
→ CCCCC(=O)C(C)OC: energy change 4.7 ± 0.4 kcal/mol   barrier 82.4 ± 0.4 kcal/mol
→ CCCC/C(O)=C(\C)OC: energy change 12.6 ± 0.4 kcal/mol   barrier 111.2 ± 0.5 kcal/mol
→ CCCC/C(O)=C(/C)OC: energy change 16.5 ± 0.4 kcal/mol   barrier 112.6 ± 0.6 kcal/mol

C1COC2=NOCN2C1
→ C=CCN1CONC1=O: energy change -4.4 ± 0.6 kcal/mol   barrier 63.7 ± 0.6 kcal/mol
→ C1=[N+]2CCCOC2[N-]O1: energy change 28.7 ± 0.6 kcal/mol   barrier 71.6 ± 0.7 kcal/mol  (hydrogen shift)
→ C=CCOC1=NOCN1: energy change 14.2 ± 0.6 kcal/mol   barrier 81.6 ± 0.6 kcal/mol

C=CCP(C)O.CC(=O)N=S
→ C=CCP(C)OS/N=C(/C)O: energy change -27.4 ± 2.1 kcal/mol   barrier -0.8 ± 2.1 kcal/mol  (addition)
→ C=CCP(O)CS/N=C(/C)O: energy change -39.6 ± 2.1 kcal/mol   barrier 22.1 ± 2.1 kcal/mol  (addition)